Loss of ketene: 12 computed examples (gas phase, electronic energies; products apart; closed-shell steps only)

(barrier, reaction energy; eV)
C#COC(O)CC → C=C=O.CCC=O: 0.86 ± 0.01, -0.86 ± 0.01
C#COC(O)CC → C/C=C/O.C=C=O: 1.42 ± 0.01, -0.48 ± 0.01
C#COC(O)CC → C/C=C\O.C=C=O: 1.43 ± 0.01, -0.49 ± 0.01
C=C(O)C(C)(O)C(=C)S → C/C(O)=C(/C)S.C=C=O: 1.69 ± 0.03, 0.55 ± 0.03
C=C(CO)OC(C)=O → C=C=O.CC(=O)CO: 2.61 ± 0.01, 0.91 ± 0.01
C=CO[C@]1(O)C(=C)[C@@H]1C → C=C=O.CC1=C(O)C1C: 2.67 ± 0.02, 0.76 ± 0.02
CC(=O)[C@@H]1C=C[C@@H](C(F)(F)F)C=C1 → C=C=O.FC(F)(F)C1C=CC=CC1: 2.94 ± 0.04, 1.15 ± 0.04
C=C(CO)OC(C)=O → C=C(O)CO.C=C=O: 3.21 ± 0.02, 1.48 ± 0.01
CC(=O)OC1C=CCC=C1 → C=C=O.OC1C=CCC=C1: 3.36 ± 0.02, 1.72 ± 0.02
CC(=O)O[C@](C)(N)[C@@H](C)Cl → C=C=O.C[C@@H](Cl)[C@@](C)(N)O: 3.36 ± 0.03, 1.64 ± 0.03
C=C(O)C(S)CBr → C=C=O.SCCBr: 4.22 ± 0.02, 0.67 ± 0.02
C=C(O)[C@H](Cl)[C@H](O)Cl → C=C=O.OC(Cl)CCl: 4.22 ± 0.02, 0.70 ± 0.02